[1,2] shift of a group, calculated reaction energy and barrier (gas phase, no zero-point energy; closed-shell steps only; machine-learned potential)

(reaction energy, barrier; eV)
CC1=C(C)SC(C)SC1>>C[CH-][S+]1SCC(C)=C1C  1.63 ± 0.03  3.07 ± 0.09
CC1(C)CCOC=C1ON>>CC1(C)CCOC=C1[NH2+][O-]  0.71 ± 0.03  2.96 ± 0.03
CC#C/C=C/C(N)([O-])OC>>C[C-]=C=CC(N)C(=O)OC  0.17 ± 0.03  0.92 ± 0.03
NS[C@@]1(Br)C[C@](F)(S)[C@@H]1Br>>N[S+](Br)[C-]1CC(F)(S)C1Br  1.07 ± 0.03  2.14 ± 0.03
C=NN1[C@@H](N)[C@](C)(CC)[C@H]1O>>C=[N+]1[N-][C@H](O)[C@@](C)(CC)[C@@H]1N  0.07 ± 0.03  2.06 ± 0.04
O=C1C(OCl)CN1S>>[O-]C1=N[SH+]CC1OCl  0.53 ± 0.02  2.66 ± 0.09
CPC(F)(Cl)CN>>C[PH](F)=C(Cl)CN  0.00 ± 0.02  2.47 ± 0.02
[BH3-]N(C#[NH+])CC#N>>[BH3-]N(C#[NH+])C[N+]#[C-]  0.91 ± 0.02  2.65 ± 0.02